Isomers, calculated energies in kcal/mol (electronic energies, gas phase; best shapes found; from a machine-learned potential)

isomer,energy
NC(=S)C(S)(S)Br,0.0
NC(S)(S)C(=S)Br,13.3 ± 0.5
N[C@]1(S)S[C@]1(S)Br,14.1 ± 0.5

isomer,energy
C#C/C(=C(/C)C=C)C(C)C,0.0
C=C/C(C)=C1\C(=C)C1(C)C,10.2 ± 0.4
C#C[C@]1(C(C)C)C[C@@H]1C=C,10.9 ± 0.4
C=C1C=C=C(C(C)C)C1C,31.0 ± 2.0
CC(C)C1=C=C[C@H]2C[C@@]12C,42.5 ± 2.0